Calculated reactions and barriers (gas phase, electronic energies; relative to separate molecules)

reactant: C(C=[CH2:4])=[CH2:3].CS[C:1](CC1CO1)=[O:2]
product: CS[C@@:1]1(C[C@H]2CO2)[O:2][CH2:3]C=C[CH2:4]1
bonds: formed C1–C4, O2–C3
barrier: 37 ± 1 kcal/mol
reaction energy: -11 ± 1 kcal/mol

reactant: C(C=[CH2:4])=[CH2:3].CS[C:1](CC1CO1)=[O:2]
product: CS[C@:1]1(C[C@H]2CO2)[O:2][CH2:3]C=C[CH2:4]1
bonds: formed C1–C4, O2–C3
barrier: 37 ± 1 kcal/mol
reaction energy: -11 ± 1 kcal/mol

reactant: C(C=[CH2:3])=[CH2:2].CSC(=O)C[CH:1]1CO1
product: CSC(=O)C[C:1]1([CH2:2]/C=C\[CH3:3])CO1
bonds: broken C1–H4; formed C1–C2, H4–C3
barrier: 56 ± 1 kcal/mol
reaction energy: -26 ± 1 kcal/mol

reactant: C=C[CH:3]=[CH2:2].CSC(=O)CC1O[CH2:1]1
product: C=C[C@H:3]([C@@H:1]1O[C@@H]1CC(=O)SC)[CH3:2]
bonds: broken C1–H4; formed C1–C3, H4–C2
barrier: 59 ± 2 kcal/mol
reaction energy: -24 ± 1 kcal/mol

reactant: C=C[CH:2]=[CH2:3].CSC(=O)[CH2:1]C1CO1
product: C=C[CH2:2][CH2:3][C@H:1](C(=O)SC)[C@@H]1CO1
bonds: broken C1–H4; formed C1–C3, H4–C2
barrier: 75 ± 1 kcal/mol
reaction energy: -20 ± 1 kcal/mol


reactant: C(C=[CH2:4])=[CH2:3].CS[C:1](CC#N)=[O:2]
product: CS[C:1]1(CC#N)[O:2][CH2:3]C=C[CH2:4]1
bonds: formed C1–C4, O2–C3
barrier: 32 ± 1 kcal/mol
reaction energy: -17 ± 1 kcal/mol

reactant: C=C[CH:4]=[CH2:3].CSC(=O)[CH2:1]C#[N:2]
product: C=C[CH:4]([N:2]=C=[CH:1]C(=O)SC)[CH3:3]
bonds: broken C1–H5; formed N2–C4, H5–C3
barrier: 35 ± 1 kcal/mol
reaction energy: 1 ± 1 kcal/mol

reactant: C=C[CH:4]=[CH2:3].CSC([CH2:1]C#N)=[O:2]
product: C=C[CH:4]([O:2]/C(SC)=[CH:1]\C#N)[CH3:3]
bonds: broken C1–H5; formed O2–C4, H5–C3
barrier: 36 ± 1 kcal/mol
reaction energy: 0 ± 1 kcal/mol

reactant: C=C[CH:4]=[CH2:3].CSC([CH2:1]C#N)=[O:2]
product: C=C[CH2:4][CH2:3][O:2]/C(SC)=[CH:1]/C#N
bonds: broken C1–H5; formed O2–C3, H5–C4
barrier: 44 ± 1 kcal/mol
reaction energy: 2 ± 1 kcal/mol

reactant: C(C=[CH2:3])=[CH2:2].N#CCC(=O)S[CH3:1]
product: N#CCC(=O)S[CH2:1][CH2:2]/C=C\[CH3:3]
bonds: broken C1–H4; formed C1–C2, H4–C3
barrier: 53 ± 2 kcal/mol
reaction energy: -22 ± 1 kcal/mol


reactant: CO/[CH:4]=C\C=[CH2:3].CSC(=O)[CH2:1][Cl:2]
product: CO[CH:4](/C=C/[CH2:3][CH2:1]C(=O)SC)[Cl:2]
bonds: broken C1–Cl2; formed C1–C3, Cl2–C4
barrier: 46 ± 1 kcal/mol
reaction energy: -26 ± 1 kcal/mol

reactant: C=C/[CH:3]=[CH:4]\OC.CSC([CH2:1]Cl)=[O:2]
product: C=C[CH:3]([O:2]/C(SC)=[CH:1]/Cl)[CH2:4]OC
bonds: broken C1–H5; formed O2–C3, H5–C4
barrier: 46 ± 1 kcal/mol
reaction energy: 11 ± 1 kcal/mol

reactant: CO/[CH:3]=C\C=[CH2:2].CSC(=O)[CH2:1]Cl
product: CO[CH2:3]/C=C\[CH2:2][CH:1](Cl)C(=O)SC
bonds: broken C1–H4; formed C1–C2, H4–C3
barrier: 54 ± 2 kcal/mol
reaction energy: -18 ± 1 kcal/mol


reactant: C=C/[CH:3]=[CH:4]\OC.CSC(=O)C[c:1]1cc[cH:2]o1
product: C=C[C@@H:3]1[C@:1]2(CC(=O)SC)C=C[C@@H:2](O2)[C@@H:4]1OC
bonds: formed C1–C3, C2–C4
barrier: 31 ± 1 kcal/mol
reaction energy: -9 ± 1 kcal/mol


reactant: CO/[CH:4]=C/C=[CH2:3].CS[C:1](CC1CC1)=[O:2]
product: CO[C@H:4]1C=C[CH2:3][C@@:1](CC2CC2)(SC)[O:2]1
bonds: formed C1–C3, O2–C4
barrier: 30 ± 1 kcal/mol
reaction energy: -13 ± 1 kcal/mol


reactant: CO/[CH:4]=C/C=[CH2:3].CS[C:1](C)=[O:2]
product: CO[C@@H:4]1C=C[CH2:3][C@@:1](C)(SC)[O:2]1
bonds: formed C1–C3, O2–C4
barrier: 29 ± 1 kcal/mol
reaction energy: -15 ± 1 kcal/mol


reactant: CO/C=C/[CH:4]=[CH2:3].CSC(=O)C[CH2:1]C#[N:2]
product: CO/C=C/[CH:4]([N:2]=C=[CH:1]CC(=O)SC)[CH3:3]
bonds: broken C1–H5; formed N2–C4, H5–C3
barrier: 42 ± 1 kcal/mol
reaction energy: 9 ± 1 kcal/mol

reactant: CO/[CH:3]=C/C=[CH2:2].CSC(=O)[CH2:1]CC#N
product: CO[C@@H:3](/C=C\[CH3:2])[C@H:1](CC#N)C(=O)SC
bonds: broken C1–H4; formed C1–C3, H4–C2
barrier: 43 ± 1 kcal/mol
reaction energy: -17 ± 1 kcal/mol


reactant: CO/[CH:4]=C\C=[CH2:3].CS[C:1](CBr)=[O:2]
product: CO[C@H:4]1C=C[CH2:3][C@:1](CBr)(SC)[O:2]1
bonds: formed C1–C3, O2–C4
barrier: 30 ± 1 kcal/mol
reaction energy: -19 ± 1 kcal/mol

reactant: C=C/[CH:5]=[CH:6]\OC.CS[C:2]([CH2:1][Br:4])=[O:3]
product: C=C[C@H:5]1[CH2:1][C@@:2](SC)([Br:4])[O:3][C@H:6]1OC
bonds: broken C1–Br4; formed C1–C5, C2–Br4, O3–C6
barrier: 34 ± 1 kcal/mol
reaction energy: -19 ± 1 kcal/mol

reactant: C=C/[CH:3]=[CH:4]\OC.CSC([CH2:1]Br)=[O:2]
product: C=C[CH2:3][CH:4](OC)[O:2]/C(SC)=[CH:1]\Br
bonds: broken C1–H5; formed O2–C4, H5–C3
barrier: 39 ± 1 kcal/mol
reaction energy: 4 ± 1 kcal/mol

reactant: CO/[CH:3]=C\C=[CH2:2].CSC(=O)[CH2:1]Br
product: CO[CH2:3]/C=C\[CH2:2][CH:1](Br)C(=O)SC
bonds: broken C1–H4; formed C1–C2, H4–C3
barrier: 54 ± 2 kcal/mol
reaction energy: -19 ± 1 kcal/mol

reactant: CO/[CH:4]=C\C=[CH2:3].C[S:2][C:1](=O)CBr
product: CO[CH:4](/C=C/[CH2:3][S:2]C)[C:1](=O)CBr
bonds: broken C1–S2; formed C1–C4, S2–C3
barrier: 58 ± 1 kcal/mol
reaction energy: -12 ± 1 kcal/mol